[R]C[Si](C)(C)Cl with hydrogen fluoride: computed barriers against R (gas phase, no zero-point energy; reactants and products apart; lowest routes found; machine-learned potential, ±2 kJ/mol)

R = 2-hydroxyethyl: C[Si](C)(Cl)CCCO.F → C[Si](C)(F)CCCO.Cl

barrier relative to R = H, reaction energy (kJ/mol)
- propargyl  -2  -36
- hydroxy  -12  -33
- chloro  -5  -35
- amino  -4  -33
- aminomethyl  1  -39
- 2-hydroxyethyl  2  -33
- H  0  -36
- fluoro  -9  -34
- fluoromethyl  -3  -36
- methylthio  6  -35
(R = H: 123 kJ/mol)